Calculated reactions, lowest barriers found (electronic energies, gas phase; reactants and products apart)

Start: C/C(Br)=N/C1CC1=S

| product | reaction energy (kcal/mol) | barrier (kcal/mol) |
|---|---|---|
| C=C1C=NC(C)(Br)S1 | -35.3 ± 0.6 | 19.7 ± 0.6 |
| C=C1SC1/N=C(/C)Br | -9.8 ± 0.6 | 24.6 ± 0.6 |
| C=C(C=S)/N=C(/C)Br | -20.3 ± 0.6 | 53.3 ± 0.6 |
| C[C@]1(Br)N=C2C[C@@H]2S1 | +9.2 ± 0.6 | 64.7 ± 0.6 |

Start: CCOC1(CN)C=C1CF

| product | reaction energy (kcal/mol) | barrier (kcal/mol) |
|---|---|---|
| C=C=CC(F)(CN)OCC | -27.3 ± 0.7 | 40.7 ± 0.7 |
| CC=O.NCC1=C(CF)C1 | +6.1 ± 0.7 | 40.9 ± 0.7 |
| CC=O.NCC1=CC1CF | +6.5 ± 0.7 | 41.5 ± 0.7 |

Start: CC1=NCC(F)SC1

| product | reaction energy (kcal/mol) | barrier (kcal/mol) |
|---|---|---|
| CC1=NC=CSC1.F | +5.7 ± 0.6 | 51.9 ± 0.6 |
| C=NC(=C)C.FC=S | +41.7 ± 0.6 | 53.3 ± 0.6 |
| C=C1CSC(F)CN1 | +5.8 ± 0.6 | 69.0 ± 0.6 |
| C=C(C)NCC(F)=S | +13.3 ± 0.6 | 75.6 ± 0.6 |
| CC1=NC(CF)SC1 | -4.4 ± 0.6 | 83.1 ± 0.7 |
| C/C(CF)=N/CC=S | +23.3 ± 0.6 | 84.1 ± 0.6 |

Start: C=CCC(=O)C(F)=C=O

| product | reaction energy (kcal/mol) | barrier (kcal/mol) |
|---|---|---|
| C=CCC1=C(F)C(=O)O1 | +6.9 ± 0.7 | 11.9 ± 0.7 |
| C#C.C=C(O)C(F)=C=O | +50.8 ± 0.6 | 73.1 ± 0.6 |
| O=C=C(F)C1C=CCO1 | +9.1 ± 0.6 | 79.0 ± 2.1 |

Start: C=C=NC(C)(CCN)C(=C)F

| product | reaction energy (kcal/mol) | barrier (kcal/mol) |
|---|---|---|
| C/C(CCN)=C(/F)CCC#N | -32.3 ± 0.8 | 20.4 ± 0.8 |
| C=C(F)/C(C)=C\CN.CC#N | -10.3 ± 0.8 | 35.6 ± 0.8 |
| C=C(F)C(=C)CCN.CC#N | -11.8 ± 0.8 | 40.1 ± 0.8 |

Start: C=C1CNP1.CO/C=C/OO

| product | reaction energy (kcal/mol) | barrier (kcal/mol) |
|---|---|---|
| COCC(CC1=PNC1)OO | -34.0 ± 0.8 | 27.6 ± 0.8 |
| COC(C=O)CC1=PNC1.O | -86.8 ± 0.8 | 36.9 ± 2.1 |